Computed activation energies (gas phase, electronic energies; from a machine-learned potential, ±0.5 kcal/mol)

CC/C(O)=[N:1]\C[SH:2] → CC/C(O)=[NH+:1]\C[S-:2] ([1,3] hydrogen shift): broken S2–H3; formed N1–H3; activation energy 35.0 kcal/mol

C[CH2:1]/C(O)=N\[CH2:2][SH:3] → C/[CH:1]=C(/O)N=[CH2:2].[SH2:3] (loss of hydrogen sulfide): broken C1–H4, C2–S3; formed S3–H4; activation energy 61.3 kcal/mol